[1,3] shift of a group: 25 computed examples (gas phase, electronic energies; closed-shell steps only)

(reaction energy, barrier; kcal/mol)
CS(=O)C[Si](C)(C)C → [CH2-][S+](C)O[Si](C)(C)C: 4 ± 1, 23 ± 1
CS(=O)CC(F)(F)F → [CH2-][S+](C)OC(F)(F)F: 20 ± 1, 90 ± 1
O=CNC(=O)NC(F)(F)F → N=C(NC(F)(F)F)OC=O: 25 ± 1, 49 ± 1
CC/C=C/C(C)SOC → C/C=C\C(CC)SOC: 1 ± 1, 54 ± 2
CCNC(N)=O → CCOC(=N)N: 19 ± 1, 76 ± 1
N=CC1CCSCS1 → C1=C\NSCSCC/1: 19 ± 1, 66 ± 2
CC(Cl)(C=S)C=C=O → C/C(C=S)=C\C(=O)Cl: -13 ± 1, 31 ± 1
O=C(N[SiH3])N[SiH3] → N=C(N[SiH3])O[SiH3]: 8 ± 1, 17 ± 1
O=C(Nc1ccc(F)cc1)N[N+](=O)[O-] → N=C(Nc1ccc(F)cc1)O[N+](=O)[O-]: 28 ± 1, 46 ± 1
COC/[O+]=C(\O)CC(=O)O → COCOC(O)(O)CC#[O+]: 32 ± 1, 42 ± 1
CC(=O)NC(N)=O → CC(=N)OC(N)=O: 20 ± 1, 51 ± 1
CBC(N)(OC)C(=O)F → COC(N)(C#[O+])[BH-](C)F: 3 ± 1, 11 ± 1
C/C=C(/OC)C(C)[SiH2]N → CC(C)C(=O)C(C)[SiH2]N: -23 ± 1, 75 ± 1
CC(=O)C#COP1CO1 → CC(=O)C(=C=O)P1CO1: -30 ± 1, 32 ± 1
NC1=C(O)C1N → NC1(N)C=C1O: -3 ± 1, 62 ± 1
COC(=O)NC(=O)NC(=O)OC → COC(=N)OC(=O)NC(=O)OC: 25 ± 1, 56 ± 1
CC1CSC=C1CN → C[C@H]1C[C@@]1(C=S)CN: 22 ± 1, 72 ± 2
C/C(CN)=C(/F)Br → C=C(C)C(N)(F)Br: -12 ± 1, 73 ± 1
C=C(C)NC(=O)N[N+](=O)[O-] → C=C(C)NC(=N)O[N+](=O)[O-]: 34 ± 1, 53 ± 1
NC(=O)NC=O → N=COC(N)=O: 18 ± 1, 52 ± 1
CS(=O)CC(C)(C)C → [CH2-][S+](C)OC(C)(C)C: 34 ± 1, 92 ± 1
C[Si](C)(C)NC(=O)NBr → C[Si](C)(C)OC(=N)NBr: 4 ± 1, 24 ± 1
CSNC(N)=O → CSOC(=N)N: 25 ± 1, 58 ± 1
BOC(C)(C)/C(F)=C\O → BOC(O)C(F)=C(C)C: -4 ± 1, 57 ± 1
OC1(O)C=C=NN=C1F → N#CC1N=C(F)C1(O)O: -56 ± 1, 11 ± 2